Calculated relative energies of isomers, kcal/mol (electronic energies, gas phase; best shapes found; ±0.6 kcal/mol)

Nc1cc(C=O)[nH]n1 < Nc1cc(C=O)n[nH]1 < NC1=C/C(=C/O)N=N1 < N=c1cc(C=O)[nH][nH]1 < NC1=CC(C=O)N=N1 < N=C1C/C(=C\[O-])[NH+]=N1
0.0, 2.3, 22.7, 24.3, 31.2, 33.9

CC(=O)B1OCCC=CS1 < C=C(O)B1OCCC=CS1 < CC(=[OH+])[B-]12OCC=CC1S2 < O[C@]12C[C@@H]3CCOB1S[C@@H]32 < C=C1O[B-]12OCCCC=[S+]2 < C=C(O)BOCCC=C=S
0.0, 3.4, 22.7, 34.4, 42.5, 46.0

CC(=O)c1cc(C)n[nH]1 < Cc1cc(CC=O)[nH]n1 < CC1=NN/C(=C/C=O)C1 < Cc1cc(C2CO2)[nH]n1 < Cc1cc(C2CO2)n[nH]1 < C=C1C=C(C2CO2)NN1
0.0, 10.0, 23.9, 31.9, 32.0, 64.7

CC(C)c1cc(CC#N)n[nH]1 < CC(C)c1cc(CC#N)[nH]n1 < CC(C)C1=CC(CC#N)N=N1 < CC(C)=C1C=C(CC#N)NN1
0.0, 1.4, 27.4, 32.1